Calculated reactions, lowest barriers found (electronic energies, gas phase; relative to separate molecules; from a machine-learned potential, ±3 kJ/mol)

reaction, barrier, reaction energy (kJ/mol)
N#C/C=C\O.O=C=C(Br)CO>>N#C[C@H](C=O)C(=O)[C@@H](Br)CO,84,-120
N#C/C=C\O.O=C=C(Br)CO>>O=C1N=C=C[C@H](O)[C@@]1(Br)CO,178,36
N#C/C=C\O.O=C=C(Br)CO>>N#C[C@H](C=O)[C@](Br)(C=O)CO,208,-105